Calculated reactions (electronic energies, gas phase; relative to separate molecules; ±0.6 kcal/mol)

{
  "reactant": "C#CN(C)C.C=[N+](C)[O-]",
  "reactions_kcal_mol": [
    {
      "product": "CN1CC=C(N(C)C)O1",
      "barrier": 11.1,
      "type": "[3+2] cycloaddition"
    },
    {
      "product": "CN([O-])CC=C=[N+](C)C",
      "barrier": 16.3,
      "type": "addition"
    },
    {
      "product": "CN1CC(N(C)C)=CO1",
      "barrier": 17.2,
      "type": "[3+2] cycloaddition"
    }
  ]
}


{
  "reactant": "C#CCC(C)=O.C=[N+](C)[O-]",
  "reactions_kcal_mol": [
    {
      "product": "CC(=O)CC1=CCN(C)O1",
      "barrier": 13.2,
      "type": "[3+2] cycloaddition"
    },
    {
      "product": "CC(=O)CC1=CON(C)C1",
      "barrier": 13.9,
      "type": "[3+2] cycloaddition"
    }
  ]
}


{
  "reactant": "C#CBr.C=[N+](C)[O-]",
  "reactions_kcal_mol": [
    {
      "product": "CN1CC(Br)=CO1",
      "barrier": 12.4,
      "type": "[3+2] cycloaddition"
    },
    {
      "product": "CN1CC=C(Br)O1",
      "barrier": 12.6,
      "type": "[3+2] cycloaddition"
    }
  ]
}


{
  "reactant": "C#CC(N)=O.C=[N+](C)[O-]",
  "reactions_kcal_mol": [
    {
      "product": "CN1CC=C(C(N)=O)O1",
      "barrier": 8.9,
      "type": "[3+2] cycloaddition"
    },
    {
      "product": "CN1CC(C(N)=O)=CO1",
      "barrier": 9.0,
      "type": "[3+2] cycloaddition"
    },
    {
      "product": "CN1COC(N)=C=CO1",
      "barrier": 21.5,
      "type": "[4+3] cycloaddition"
    },
    {
      "product": "C#CC(=O)NCN(C)O",
      "barrier": 23.2,
      "type": "addition"
    },
    {
      "product": "C#CC(N)(O)C[N+](=C)[O-]",
      "barrier": 38.5,
      "type": "addition"
    }
  ]
}


{
  "reactant": "C#CC#N.C=[N+](C)[O-]",
  "reactions_kcal_mol": [
    {
      "product": "CN1CC(C#N)=CO1",
      "barrier": 9.0,
      "type": "[3+2] cycloaddition"
    },
    {
      "product": "CN1CC=C(C#N)O1",
      "barrier": 10.5,
      "type": "[3+2] cycloaddition"
    },
    {
      "product": "C#CC1=NCN(C)O1",
      "barrier": 14.4,
      "type": "[3+2] cycloaddition"
    }
  ]
}


{
  "reactant": "C#CB(O)O.C=[N+](C)[O-]",
  "reactions_kcal_mol": [
    {
      "product": "CN1CC(B(O)O)=CO1",
      "barrier": 12.6,
      "type": "[3+2] cycloaddition"
    },
    {
      "product": "C=[N+](C)OC=C=[B-](O)O",
      "barrier": 40.5,
      "type": "addition"
    },
    {
      "product": "C#CO[B-](O)(O)[N+](=C)C",
      "barrier": 41.3
    }
  ]
}